[R]CC=N with silane (addition): calculated barriers for 11 substituents R (electronic energies, gas phase; relative to separate molecules; lowest routes found)

R = dimethylphosphino: CP(C)CC=N.[SiH4] → CP(C)CCN[SiH3]

R,barrier / eV,reaction energy / eV
4-methoxyphenyl,1.94 ± 0.04,-1.60 ± 0.04
H,1.96 ± 0.01,-1.53 ± 0.01
dimethylphosphino,1.97 ± 0.02,-1.49 ± 0.02
acetoxy,1.97 ± 0.03,-1.62 ± 0.02
vinyl,2.01 ± 0.02,-1.56 ± 0.02
benzyl,2.02 ± 0.03,-1.55 ± 0.03
trifluoromethyl,2.05 ± 0.02,-1.63 ± 0.02
2-oxopropyl,2.05 ± 0.02,-1.48 ± 0.02
chloro,2.05 ± 0.02,-1.67 ± 0.02
fluoromethyl,2.06 ± 0.02,-1.56 ± 0.02
hydroxymethyl,2.16 ± 0.02,-1.45 ± 0.02